[R]COC(=N)CCCl: computed barriers against R (gas phase, no zero-point energy; closed-shell steps only; lowest routes found; ±0.7 kcal/mol)

R = isopropyl: CC(C)COC(=N)CCCl → CC(C)CO.N#CCCCl

barrier, kcal/mol
N=C(CCCl)OCF → N#CCCCl.OCF: 60.5
C#CCOC(=N)CCCl → C#CCO.N#CCCCl: 64.8
N=C(CCCl)OCCCl → N#CCCCl.OCCCl: 64.9
CC(C)COC(=N)CCCl → CC(C)CO.N#CCCCl: 65.0
N=C(CCCl)OCc1ccc(F)cc1 → N#CCCCl.OCc1ccc(F)cc1: 65.0
N=C(CCCl)OCC1CO1 → N#CCCCl.OCC1CO1: 65.3